Calculated relative energies of isomers, kJ/mol (electronic energies, gas phase; best shapes found; machine-learned potential, ±2 kJ/mol)

| isomer | energy |
|---|---|
| O=c1[nH]oc2c1[SiH2]CC=C2F | 0 |
| O=C1C(F)=CC[SiH2]/C1=C1/NO1 | 172 |
| O=C1C(F)=CC[SiH2][C@@]12[C@@H]1ON12 | 271 |

---

| isomer | energy |
|---|---|
| N[C@@H]1N=C[C@@]2(O)[C@H](N)[C@@]12Cl | 0 |
| NC1C(=O)CN(N)C=C1Cl | 27 |
| NC1C(O)=CN(N)C=C1Cl | 30 |
| [NH-][N+]1=C[C@@H](O)[C@H](N)C(Cl)=C1 | 132 |
| NC1C(Cl)=[C-]N([NH3+])C=C1O | 312 |

---

| isomer | energy |
|---|---|
| CC1CC(C)(C)C(=S)[NH+]1[O-] | 0 |
| CCCC(C)(C)C(=S)N=O | 35 |
| CCCC(C)(C)N([O-])C#[S+] | 65 |

---

| isomer | energy |
|---|---|
| CC(=O)C(N)NN | 0 |
| C=C(O)C(N)NN | 46 |
| C[C@@]1(O)NN[C@H]1N | 50 |

---

| isomer | energy |
|---|---|
| O[C@@H]1N=CC[C@H]1C=S | 0 |
| OC1N=CC/C1=C/S | 0 |
| N=CC/C(C=O)=C/S | 24 |
| N=CC/C(C=S)=C\O | 36 |
| OC1[NH+]=CC/C1=C/[S-] | 107 |

---

| isomer | energy |
|---|---|
| CC1OC(=S)CP1O | 0 |
| CC1OC(S)=CP1O | 32 |
| C=CP(O)CC(=O)S | 32 |
| CC(O)P(O)C=C=S | 89 |
| C=C(S)OC(C)P=O | 132 |
| C/C=P(/O)=C\C(=O)S | 138 |
| C=CO/C(S)=C\PO | 169 |